[R]CN=C=S with hydrogen fluoride (addition): calculated barriers against R (gas phase, no zero-point energy; relative to separate molecules; lowest routes found)

R = cyano: F.N#CCN=C=S → N#CCNC(F)=S

R,barrier / kJ/mol,reaction energy / kJ/mol
2-furyl,158 ± 3,-38 ± 3
vinyl,160 ± 2,-33 ± 2
tert-butyl,155 ± 3,-29 ± 3
ethyl,159 ± 2,-31 ± 2
fluoro,157 ± 2,-41 ± 2
aminomethyl,155 ± 2,-39 ± 2
difluoromethyl,157 ± 2,-34 ± 2
methylsulfinyl,161 ± 2,-44 ± 2
cyano,160 ± 2,-38 ± 2
H,155 ± 2,-34 ± 1
methylsulfonyl,170 ± 3,-45 ± 3
cyanomethyl,158 ± 2,-42 ± 2
benzyl,152 ± 4,-33 ± 4
chloro,158 ± 2,-40 ± 2